Easiest reactions found, calculated (gas phase, electronic energies; reactants and products apart; closed-shell steps only)

From CCN(C)C(=N)C#N
  C/N=C(/N)C#N.C=C   activation energy 234 ± 2 kJ/mol; reaction energy 95 ± 2 kJ/mol
  CCNC.N#CC#N   activation energy 258 ± 2 kJ/mol; reaction energy 104 ± 2 kJ/mol
  C/N=C(\N)C#N.C=C   activation energy 259 ± 2 kJ/mol; reaction energy 102 ± 2 kJ/mol
  C/C=N\C.N=C=C=N   activation energy 358 ± 2 kJ/mol; reaction energy 302 ± 2 kJ/mol
  C=NCC.N=C=C=N   activation energy 361 ± 2 kJ/mol; reaction energy 304 ± 2 kJ/mol
From CN[C@H]1N[C@@H](C)O1
  CC=O.CNC=N   activation energy 106 ± 2 kJ/mol; reaction energy -13 ± 2 kJ/mol
  CC=N.CNC=O   activation energy 141 ± 2 kJ/mol; reaction energy -44 ± 2 kJ/mol
From COC1(Cl)CCCS1
  COC1=CCCS1.Cl   activation energy 106 ± 2 kJ/mol; reaction energy 75 ± 2 kJ/mol
  CCl.O=C1CCCS1   activation energy 257 ± 2 kJ/mol; reaction energy -24 ± 2 kJ/mol
  CSCCCC(=O)Cl   activation energy 293 ± 2 kJ/mol; reaction energy -40 ± 2 kJ/mol
  COC(=S)CCCCl   activation energy 298 ± 2 kJ/mol; reaction energy 9 ± 2 kJ/mol
  CO.ClC1=CCCS1   activation energy 319 ± 2 kJ/mol; reaction energy 88 ± 2 kJ/mol
  C=CCC(S)(Cl)OC   activation energy 333 ± 9 kJ/mol; reaction energy 84 ± 2 kJ/mol
From C[C@H]1CN[C@H]1S
  C[C@H]1C[NH2+][C@H]1[S-]   activation energy 121 ± 2 kJ/mol; reaction energy 64 ± 2 kJ/mol
  CCCNC=S   activation energy 286 ± 2 kJ/mol; reaction energy -88 ± 2 kJ/mol
From C[C@H]1C[C@H](C)O[C@](C)(N)N1
  C/C(N)=N/[C@@H](C)C[C@H](C)O   activation energy 179 ± 3 kJ/mol; reaction energy 3 ± 3 kJ/mol
  CC(=N)O[C@@H](C)C[C@H](C)N   activation energy 241 ± 3 kJ/mol; reaction energy 18 ± 3 kJ/mol
  C[C@H]1[CH-][C@H](C)O[C@](C)(N)[NH2+]1   activation energy 307 ± 3 kJ/mol; reaction energy 289 ± 3 kJ/mol
  C=CCC(C)OC(C)(N)N   activation energy 320 ± 3 kJ/mol; reaction energy 70 ± 3 kJ/mol
  C.C[C@H]1C[C@H](C)OC(=N)N1   activation energy 327 ± 3 kJ/mol; reaction energy 24 ± 3 kJ/mol
  C/C=N/C(C)(N)OC(C)C   activation energy 441 ± 3 kJ/mol; reaction energy 57 ± 3 kJ/mol
From N=NC1(N)CN1.O=CC(=O)C=O
  N=NC1(N)CN1C(O)(C=O)C=O   activation energy 90 ± 4 kJ/mol; reaction energy -81 ± 4 kJ/mol
  N=NC1(NC(O)(C=O)C=O)CN1   activation energy 95 ± 4 kJ/mol; reaction energy -72 ± 4 kJ/mol
  N=N[C@]1(N[C@@H](O)C(=O)C=O)CN1   activation energy 135 ± 4 kJ/mol; reaction energy -78 ± 4 kJ/mol
  N=NC1(N)CN1C=O.O=CC=O   activation energy 220 ± 4 kJ/mol; reaction energy -39 ± 4 kJ/mol
From CC(=S)/N=N/CC(C)C
  C=C1SN1NCC(C)C   activation energy 181 ± 3 kJ/mol; reaction energy 101 ± 3 kJ/mol
  C=CC.C=NNC(C)=S   activation energy 206 ± 9 kJ/mol; reaction energy 51 ± 3 kJ/mol
  C=N/N=C(/C)SC(C)C   activation energy 270 ± 9 kJ/mol; reaction energy -17 ± 3 kJ/mol
From C#CN(N)CC.OC12CN1S2
  CCN(N)/C=C/OC12CN1S2   activation energy 232 ± 3 kJ/mol; reaction energy -125 ± 3 kJ/mol
From C=C[C@H](C)[C@@](C)(O)N(C)C
  C=CC(C)C(C)=O.CNC   activation energy 146 ± 3 kJ/mol; reaction energy 32 ± 3 kJ/mol
  C=C/C(C)=C(/C)N(C)C.O   activation energy 224 ± 3 kJ/mol; reaction energy 48 ± 3 kJ/mol
  C[C@H]1[C@H](C)O[C@@]1(C)N(C)C   activation energy 282 ± 3 kJ/mol; reaction energy 6 ± 3 kJ/mol
  C[C@H]1CCO[C@@]1(C)N(C)C   activation energy 332 ± 3 kJ/mol; reaction energy -38 ± 3 kJ/mol
From N[C@H]1NO[C@H]2CCN12
  NC(N)N1CCC1=O   activation energy 240 ± 9 kJ/mol; reaction energy -233 ± 2 kJ/mol
From CSCC=C=C=N
  C=CC=C=N.C=S   activation energy 156 ± 2 kJ/mol; reaction energy 52 ± 2 kJ/mol
  CC(=C=N)C1CS1   activation energy 297 ± 2 kJ/mol; reaction energy -71 ± 2 kJ/mol
  CSC/C=C/C#N   activation energy 299 ± 2 kJ/mol; reaction energy -156 ± 2 kJ/mol
  CSC/C=C\C#N   activation energy 300 ± 2 kJ/mol; reaction energy -158 ± 2 kJ/mol
  C#CC#N.CSC   activation energy 391 ± 2 kJ/mol; reaction energy 12 ± 2 kJ/mol
From O=C=C1CCS/C1=N\S
  O=C1C2=C(SCC2)N1S   activation energy 114 ± 3 kJ/mol; reaction energy 94 ± 3 kJ/mol